Calculated relative energies of isomers, kcal/mol (gas phase, electronic energies; best shapes found; machine-learned potential, ±0.6 kcal/mol)

CC1(Cl)CNB1Cl  0.0
CNB1CC1(Cl)Cl  47.0
CC(Cl)(Cl)B1CN1  52.5
CC(Cl)(Cl)[BH-]1C=[NH+]1  65.2
ClC1(Cl)C[B-]12C[NH2+]2  66.8

---

CC1CC=NC1(F)F  0.0
C[C@@H]1C[C@@H](F)N=C1F  3.3
C[C@@]1(F)CC=N[C@@H]1F  10.3
[C-]#[N+]C(F)(F)C(C)C  22.3

---

CC(C)(P)CC(=S)C=O  0.0
CC(C)(P)CC(=O)C=S  0.4
CC(C)(P)C[C@@]12O[C@@H]1S2  49.2

---

COC(=O)CON=O  0.0
COCC(=O)ON=O  11.3
CO/C(O)=C\ON=O  29.7
COC1(ON=O)CO1  36.3

---

C[C@@H]1OC[C@H](C)C(=N)O1  0.0
C=COCC(C)C(N)=O  0.0
C=C(C)C(=N)OC(C)O  1.7
C[C@H](C#N)CO[C@@H](C)O  2.0
CC1=C(N)OC(C)OC1  5.7
C=COCC(C)C(=N)O  12.3
C[C@@H]1OC[C@@H]2C[C@]2(N)O1  19.5

---

C=C(C=S)CCC(C)C  0.0
CC(C)CCC1=CSC1  4.6
CSC=C=CCC(C)C  16.7
C=[S+][CH-]/C=C/CC(C)C  33.0
CC(C)CCC1C=[S+][CH-]1  47.0